Lowest calculated barriers found (gas phase, electronic energies; reactants and products apart; machine-learned potential, ±0.7 kcal/mol)

# N#CN1OCSCS1
- N=C=NSCSC=O: barrier 29.9 kcal/mol, ΔE = -42.1 kcal/mol
- N=C=NOCSC=S: barrier 55.6 kcal/mol, ΔE = 5.7 kcal/mol

# C=COCO/C=C/C(N)=O
- C=COCO/C=C/C(=N)O: barrier 48.6 kcal/mol, ΔE = 15.3 kcal/mol  ([1,3] hydrogen shift)
- C=COCC(C=O)C(N)=O: barrier 65.7 kcal/mol, ΔE = -11.2 kcal/mol  ([1,3] shift of a group)
- C=COCOC=C=C(N)O: barrier 65.8 kcal/mol, ΔE = 41.3 kcal/mol  ([1,3] hydrogen shift)
- C=COCOC=C.N=C=O: barrier 74.8 kcal/mol, ΔE = 21.1 kcal/mol  (loss of isocyanic acid)
- C=CO[C@H]1O[C@H]1/C=C(/N)O: barrier 76.6 kcal/mol, ΔE = 23.5 kcal/mol
- C=COCOC=C=C=O.N: barrier 78.6 kcal/mol, ΔE = 49.2 kcal/mol  (loss of ammonia)

# C/N=N\CCCl.S=C1N=CCN1
- CN(NCCCl)SC1=NCC=N1: barrier 13.3 kcal/mol, ΔE = -8.8 kcal/mol  (addition)
- CN(/N=C/CCl)C1(S)N=CCN1: barrier 30.2 kcal/mol, ΔE = -12.5 kcal/mol  (addition)
- C=NN(CCCl)C1(S)N=CCN1: barrier 39.7 kcal/mol, ΔE = -9.4 kcal/mol  (addition)